Partners for O=C1C=C([SiH3])C(=O)N1: lowest computed barriers found (gas phase, no zero-point energy; reactants and products apart; ±0.8 kcal/mol)

barrier and reaction energy in kcal/mol
methylborane → CBC1([SiH3])CC(=O)NC1=O   -2.9   -39.1
dimethylamine → C[NH+](C)C1C(=O)NC([O-])=C1[SiH3]   10.5   5.4
isoprene → CC1=CC[C@@]2([SiH3])C(=O)NC(=O)[C@H]2C1   12.1   -44.0
furan → O=C1NC(=O)[C@]2([SiH3])[C@@H]3C=C[C@@H](O3)[C@H]12   13.4   -13.3
hydrogen bromide → O=C1C=C([SiH3])C(O)(Br)N1   16.1   2.9
formonitrile oxide → O=C1N=C(O/C=N\O)C=C1[SiH3]   17.5   -3.8
vinyl alcohol → O=CC[C@@H]1C(=O)NC(=O)[C@H]1[SiH3]   19.0   -33.4
phenol → O=C1NC(=O)[C@@]2([SiH3])[C@H]3C=C[C@](O)(C=C3)[C@@H]12   21.9   -1.6
hydrazine → NN[C@@H]1C(=O)NC(=O)[C@H]1[SiH3]   32.7   -22.4
water → O=C1C=C([SiH2]O)C(=O)N1.[H][H]   39.1   -19.1